Computed reactions, easiest found (gas phase, electronic energies; relative to separate molecules; products apart, ions in contact; closed-shell steps only)

product, barrier, reaction energy (kJ/mol)

CCOC(C)(N)Cl
CCOC(C)=N.Cl	54 ± 2	+29 ± 2
CCOC(C)=[NH2+].[Cl-]	61 ± 2	+12 ± 2
CC(=N)Cl.CCO	249 ± 2	+65 ± 2
C=C(N)Cl.CCO	289 ± 2	+105 ± 2
C=C.CC(N)(O)Cl	290 ± 2	+75 ± 2

NCOCC(=O)SC=O
O=C1COCN1.O=CS	128 ± 3	-2 ± 3
NCOC=C=O.OC=S	169 ± 3	+161 ± 3
C=N.O=CSC(=O)CO	235 ± 3	+73 ± 3

CC1SC=CS1.CCOC(=O)P
CCOC(=P)O[C@H]1CS[C@@H](C)S1	149 ± 4	+28 ± 4

CCB/N=C/N
CCBNC=N	170 ± 2	-42 ± 2

CCC1(C)CNCNO1
CCC(C)(O)CNC=N	240 ± 9	-177 ± 3
CCC1(C)CNC[NH+]1[O-]	242 ± 9	+53 ± 3
C=NOC(C)(CC)CN	244 ± 3	+13 ± 3
CC/C(C)=C/NCNO	338 ± 3	+42 ± 3

CN1CC12CN2C
C/N=C1/CCN1C	194 ± 9	-158 ± 2
[CH2-]/[N+](C)=C1\CN1C	217 ± 2	+100 ± 2
C=NCC1CN1C	221 ± 2	-90 ± 2
C=NC1(C)CN1C	242 ± 9	-104 ± 2
CN1CC12[CH-][NH+]2C	260 ± 2	+186 ± 2
CN(C)CC1=NC1	338 ± 9	-50 ± 2